Loss of hydrogen bromide, calculated (gas phase, no zero-point energy; products apart; closed-shell steps only; ±0.6 kcal/mol)

reaction energy, barrier in kcal/mol
C[C@@H]1C=N[C@](O)(Br)CS1 → Br.CC1C=NC(=O)CS1: 7.5, 22.6
C=C1CC(C)=CC1(Cl)Br → Br.C=C1C=C(C)C=C1Cl: 11.4, 27.6
CN[C@@H]1N[C@@]1(Br)[SiH2]OC → Br.CNC1N=C1[SiH2]OC: 23.2, 32.1
OC1(Br)CCC1=S → Br.O=C1CCC1=S: 13.1, 33.0
C=C[C@@](O)(Br)C[C@H](O)C=S → Br.C=C/C(O)=C/C(O)C=S: 19.2, 41.0
F[C@@H]1C[C@H](Br)N=CO1 → Br.FC1C=CN=CO1: 15.2, 49.5
C[SiH]1CC(C(=O)Br)=C1F → Br.C[Si]1=C(F)C(=C=O)C1: 55.6, 53.2
C=CC(CC)CCBr → Br.C=CC(C=C)CC: 22.1, 59.7
C/C=C(/C)C(O)CBr → Br.C=C(O)/C(C)=C\C: 16.7, 60.1
CC/C=C\C(=N)C(C)CBr → Br.C=C(C)C(=N)/C=C\CC: 20.3, 60.2